Calculated relative energies of isomers, kcal/mol (gas phase, no zero-point energy; best shapes found; ±0.6 kcal/mol)

| isomer | energy |
|---|---|
| CC(=N)[Si](C)(N)C=N | 0.0 |
| C[C@]1(N)N=C[Si@]1(C)N | 2.6 |
| C/C(N)=N\C=[Si](/C)N | 15.8 |
| CC(N)/N=C\[Si](C)=N | 32.4 |

---

| isomer | energy |
|---|---|
| C[C@]1(N)CC[C@H](N)C(=O)O1 | 0.0 |
| CC(=N)CCC(N)C(=O)O | 6.0 |
| C=C(N)CCC(N)C(=O)O | 9.7 |
| CCC(N)C(=O)OC(C)=N | 10.4 |
| CC(N)(O)CCC(N)=C=O | 37.0 |

---

| isomer | energy |
|---|---|
| NC1=C(Br)C=CCC1 | 0.0 |
| N[C@H]1C(Br)=C[C@@H]2C[C@H]12 | 18.6 |
| N=C/C(Br)=C\C1CC1 | 32.9 |

---

| isomer | energy |
|---|---|
| C/C(Cl)=C/C=O | 0.0 |
| C/C(Cl)=C\C=O | 0.7 |
| CC1=CC(Cl)O1 | 23.1 |
| CC1(Cl)C=CO1 | 25.5 |